Computed reactions, easiest found (electronic energies, gas phase; products apart; closed-shell steps only; ±0.7 kcal/mol)

Reactions of CC[C@]1(F)CC[C@@]1(C)Cl

| product | barrier (kcal/mol) | reaction energy (kcal/mol) |
|---|---|---|
| CCC1(F)CC=C1C.Cl | 60 | 21 |
| C/C=C1\CCC1(C)Cl.F | 63 | 15 |
| CCC1=CCC1(C)Cl.F | 64 | 17 |
| C/C=C(\F)C(C)(Cl)CC | 101 | -2 |

Reactions of C=C=C(OC(C)=O)C(C)N

| product | barrier (kcal/mol) | reaction energy (kcal/mol) |
|---|---|---|
| C=C=C1O[C@](C)(O)N[C@@H]1C | 41 | 3 |
| C=C(C(C)=O)C(=O)C(C)N | 46 | -18 |
| C=C=O.C=CC(=O)C(C)N | 54 | 10 |
| CC#COC(C)=O.CC=N | 57 | 28 |
| C=C=C=C(C)N.CC(=O)O | 63 | 12 |
| C#CC(=O)C(C)N.CC=O | 78 | 26 |